Calculated barriers (gas phase, no zero-point energy; relative to separate molecules; closed-shell steps only; from a machine-learned potential)

product, barrier (kcal/mol)

From NC(N)(O)Cl
Cl.NC(N)=O	1.9 ± 0.3  (loss of hydrogen chloride)
N.NC(=O)Cl	35.0 ± 0.3  (loss of ammonia)
N=C(N)Cl.O	52.8 ± 0.3  (loss of water)
Cl.N=C(N)O	53.0 ± 0.3  (loss of hydrogen chloride)

* * *

From C/C=C1\CC1=N.[NH2+]=C1S[BH-]2CC21
CC(/[NH+]=C1\S[BH-]2CC21)C1CC1=N	58.1 ± 0.9  (addition)

* * *

From CCN(C)CC(=N)O
CCN(C)CC(N)=O	38.4 ± 0.6  ([1,3] hydrogen shift)
N=C=O.[CH2-][NH+](C)CC	60.9 ± 0.6  (loss of isocyanic acid)
CCN(C)CC#N.O	69.0 ± 0.6  (loss of water)
CCN(C)C=C=N.O	86.0 ± 0.6  (loss of water)
CCN(C)/C=C(/N)O	87.8 ± 0.6  ([1,3] hydrogen shift)
CCN(C)C.N#CO	105.9 ± 0.6

* * *

From c1cc(C2CCCO2)ccn1
OCC/C=C/c1ccncc1	83.5 ± 0.8
[c-]1cc(C2CCCO2)cc[nH+]1	88.2 ± 0.8  ([1,2] hydrogen shift)
C1=NCC=C2[C@@H]1[C@@H]1CC[C@H]2O1	96.6 ± 0.8

* * *

From c1csc(C2CCCO2)c1
O=CCC/C=C1/CC=CS1	84.0 ± 0.7
C=CCC(O)c1cccs1	84.6 ± 0.7
C1=C/C(=C2/CCCO2)SC1	88.1 ± 0.7  ([1,5] hydrogen shift)
C1=CC2OCCC/C=C/1S2	89.7 ± 2.2  ([1,5] shift of a group)
C1=CC2CCCO/C=C\1S2	96.2 ± 2.1  ([1,5] shift of a group)

* * *

From CCC(=O)N1[C@@H](CF)C[C@@H]1O
CC/C(O)=N\C(CF)CC=O	25.1 ± 0.8
CC/C(O)=N/C(CF)CC=O	35.3 ± 0.8
CCC(=O)NC(CF)CC=O	52.7 ± 0.8
CC/C(O)=N/C(O)C/C=C\F	61.4 ± 0.8
CC/C(O)=N/C(O)/C=C\CF	73.1 ± 0.8
CCC(=O)N(C=O)C(C)CF	83.5 ± 0.8